Loss of hydrogen fluoride, calculated barrier and reaction energy (gas phase, electronic energies; products apart; closed-shell steps only; from a machine-learned potential, ±3 kJ/mol)

barrier, reaction energy in kJ/mol
CC1=C(C(C)CF)CNNC1 | C=C(C)C1=C(C)CNNC1.F | 259 | 40
CC/C(C)=C(/CF)SC | C=C(CC)C(=C)SC.F | 248 | 42
CC(COCS)NC(=O)F | CC(COCS)N=C=O.F | 193 | 68
CNC(C)(F)CC(C)C | C/N=C(\C)CC(C)C.F | 155 | 57
C[C@H]1OC[C@@H]2C[C@@]21F | CC1OCC2=C1C2.F | 391 | 250
CC1(F)CCC[SiH2]1 | C[C@]12CC[C@H]1[SiH2]2.F | 347 | 205
C[C@H]1CNO[C@]1(F)CN | CC1CNO/C1=C/N.F | 243 | 94
C/C=C(Br)/C(F)=N/O | C/C=C(\Br)C#[N+][O-].F | 200 | 92
C/C=C/C(CF)CSC | C/C=C/C1CCSC1.F | 367 | -32